Retro-[2+2] cycloaddition: 6 computed examples (gas phase, electronic energies; products apart; closed-shell steps only)

(barrier, reaction energy; kcal/mol)
- CC[C@]1(CCl)O[C@@H](S)N1C → C/N=C\S.CCC(=O)CCl: 35.9 ± 0.7, 0.2 ± 0.7
- C=C/C(=C\C)C1=C(C)CS1 → C=C/C(C#CC)=C\C.C=S: 82.7 ± 2.1, 41.2 ± 0.7
- CC[C@]1(Cl)CC[C@H]1C → C=C(Cl)CC.C=CC: 67.8 ± 2.1, 23.6 ± 0.6
- CC[C@]1(CCl)O[C@@H](S)N1C → CC/C(CCl)=N\C.O=CS: 37.6 ± 0.7, 0.3 ± 0.7
- FC1CSC1=S → C=CF.S=C=S: 54.3 ± 2.1, 1.1 ± 0.4
- NP[C@H]1NCN1[C@H](CBr)[SiH2]O → C=N.NP/C=N/C(CBr)[SiH2]O: 49.2 ± 0.8, 2.5 ± 0.8